Loss of fluoromethane: 12 computed examples (gas phase, electronic energies; products apart; closed-shell steps only)

(barrier, reaction energy; kJ/mol)
COC(C)(OC)C(F)F | CF.COC(=CF)OC | 507 ± 3 | 168 ± 3
COC(F)(CCCl)OC | CF.COC(=O)CCCl | 313 ± 3 | 1 ± 3
COC(C)(OC)C(F)(F)F | CF.COC(OC)=C(F)F | 544 ± 3 | 223 ± 3
COC(CF)(COC(C)=O)OC | CF.COC(=COC(C)=O)OC | 400 ± 9 | 117 ± 4
CCCC(CC)CF | C/C=C/CCC.CF | 383 ± 2 | 101 ± 2
CCCC(CC)CF | CC/C=C/CC.CF | 388 ± 9 | 103 ± 2
COC(F)(CCF)OC | CF.COC(=O)CCF | 310 ± 3 | 1 ± 3
COC(C)(F)OC | CF.COC(C)=O | 323 ± 2 | 0 ± 2
CC/N=C(/CC)C(F)CF | C/C=N/C(=C\F)CC.CF | 362 ± 3 | 90 ± 3
COC(CF)(Cc1ccccc1)OC | CF.COC(=Cc1ccccc1)OC | 411 ± 4 | 89 ± 4
C#CCC(F)(OC)OC | C#CCC(=O)OC.CF | 315 ± 3 | 7 ± 3
COC(F)(CC(F)(F)F)OC | CF.COC(=O)CC(F)(F)F | 305 ± 3 | 1 ± 3